Computed reactant, transition state and product (gas phase, electronic energies; ±0.8 kcal/mol)

C=CC1(C)C=CSNO1 → C/C=C(C)\C=C/SN=O

Reactant (Å):
C 0.780 0.022 -2.040
C 0.537 0.845 -1.020
C -0.154 0.459 0.264
C -1.192 1.506 0.640
C -0.795 -0.901 0.209
C -0.330 -1.981 0.843
S 1.158 -1.976 1.749
N 1.797 -0.473 1.260
O 0.813 0.553 1.336
H 1.304 0.365 -2.920
H 0.451 -1.009 -2.018
H 0.879 1.874 -1.054
H -1.966 1.553 -0.125
H -1.644 1.251 1.596
H -0.716 2.482 0.719
H -1.718 -0.972 -0.352
H -0.877 -2.914 0.855
H 2.064 -0.533 0.278

Transition state (Å), 30.0 kcal/mol above it:
C 1.919 0.460 -0.047
C 0.697 1.061 0.241
C -0.548 0.548 -0.115
C -1.776 1.293 0.327
C -0.817 -0.524 -1.047
C -0.266 -1.759 -1.173
S 0.940 -2.529 -0.234
N 0.973 -1.483 1.294
O -0.102 -0.919 1.555
H 2.825 0.953 0.281
H 2.009 -0.163 -0.926
H 0.685 1.888 0.940
H -2.419 0.629 0.906
H -1.524 2.155 0.940
H -2.346 1.633 -0.538
H -1.709 -0.370 -1.646
H -0.731 -2.439 -1.876
H 1.763 -0.642 0.922

Product (Å), at 1.4 kcal/mol:
C 2.080 0.576 -0.510
C 0.832 1.056 0.154
C -0.419 0.606 -0.027
C -1.594 1.280 0.631
C -0.777 -0.490 -0.941
C -0.293 -1.744 -0.986
S 0.809 -2.433 0.170
N -0.143 -2.281 1.767
O -1.166 -1.703 1.726
H 2.632 1.422 -0.918
H 1.870 -0.123 -1.316
H 0.951 1.893 0.835
H -2.150 0.579 1.253
H -1.264 2.112 1.250
H -2.285 1.665 -0.120
H -1.569 -0.262 -1.651
H -0.677 -2.437 -1.723
H 2.734 0.075 0.206

Changing bonds at start, saddle and product (Å; atoms numbered as listed): C3–O9 1.45, 2.27, 2.99; N8–H18 1.02, 1.21, 4.03; C1–H18 2.71, 1.48, 1.09